Calculated reaction energies (electronic energies, gas phase)

reaction, reaction energy (kcal/mol)
CC1N=C[BH-]1[N+](C)(F)C(C)C>>CC(C)[N+]1(C)[BH-](F)C=NC1C,-105.8 ± 0.8
C1=CC2(CC2)[O+]=C1>>C/C=C1\C=CC=[O+]1,-11.4 ± 0.3
C1=CC2(CC2)[O+]=C1>>C/C=C1/C=CC=[O+]1,-12.1 ± 0.3
C1=CC2(CC2)[O+]=C1>>C1=[O+]C2=CC1CC2,76.5 ± 0.3